Ring closure (ring of 4), calculated barrier and reaction energy (gas phase, no zero-point energy; from a machine-learned potential, ±0.5 kcal/mol)

(barrier, reaction energy; kcal/mol)
C=C/N=C\C | CC1CC=N1 | 43 | 4
C=C/N=C(\Cl)Br | ClC1(Br)CC=N1 | 48 | 9
C=C=CC(N)=O | C=C1C=C(N)O1 | 45 | 25
NC(C#CF)CO | OCC1[C-]=C(F)[NH2+]1 | 45 | 37
C=C=CC=C | C=C1C=CC1 | 38 | -2
CC(=O)NC=C=C[N+](=O)[O-] | CC(=O)N/C=C1/C=[N+]([O-])O1 | 38 | 2